Computed reactions, easiest found (gas phase, electronic energies; products apart)

reaction, barrier, reaction energy (kcal/mol)
CC[SiH2]COC(=O)Cl>>CC[SiH](Cl)COC=O,48.2 ± 0.6,-36.8 ± 0.6
CC[SiH2]COC(=O)Cl>>CC[Si@@H]1CO[C@H](Cl)O1,54.3 ± 0.6,-23.7 ± 0.6
CC[SiH2]COC(=O)Cl>>CC[SiH]1CO1.O=CCl,63.7 ± 0.6,19.4 ± 0.6
CC[SiH2]COC(=O)Cl>>CCC[SiH2]OC(=O)Cl,65.8 ± 0.6,-35.5 ± 0.6
CC[SiH2]COC(=O)Cl>>C=[SiH]CC.O=C(O)Cl,66.6 ± 0.6,30.0 ± 0.6
Cc1nc(=N)n(O)[nH]1>>CC1N=C([NH-])[N+](O)=N1,49.2 ± 0.6,19.8 ± 0.6
Cc1nc(=N)n(O)[nH]1>>C/C(N)=N/C(=N)N=O,57.4 ± 0.6,-0.8 ± 0.6
Cc1nc(=N)n(O)[nH]1>>CC(=N)NC(=N)N=O,58.7 ± 0.6,2.0 ± 0.6
Cc1nc(=N)n(O)[nH]1>>CC(=N)/N=C1/NN1O,61.4 ± 0.6,40.4 ± 0.6
Cc1nc(=N)n(O)[nH]1>>C=C1NC(=N)N(O)N1,74.4 ± 0.6,11.5 ± 0.6
C[Si](C)(C)O/C=C/CC(=O)O>>C=CCO[Si](C)(C)C.O=C=O,49.0 ± 0.8,-0.8 ± 0.8
C[Si](C)(C)O/C=C/CC(=O)O>>C[Si](C)(C)OC1CCC(=O)O1,51.2 ± 0.8,-14.9 ± 0.8
BrC1CCS1>>Br[S+]1[CH-]CC1,39.0 ± 0.4,25.9 ± 0.4
BrC1CCS1>>C=C.S=CBr,60.1 ± 2.0,27.6 ± 0.3
BrC1CCS1>>BrCC1CS1,69.7 ± 0.5,-3.0 ± 0.3
BrC1CCS1>>BrC1CSC1,70.2 ± 0.3,-1.7 ± 0.3
C#CC1=[C-][O+]=CC1C>>C#CC1=C(C)CO[C]1,13.9 ± 0.4,-27.0 ± 0.3
C#CC1=[C-][O+]=CC1C>>C#CC1[C]OC=C1C,18.2 ± 0.3,-16.1 ± 0.3
C#CC1=[C-][O+]=CC1C>>CC(C=O)C1=C2C=C21,18.7 ± 0.3,12.1 ± 0.3
C#CC1=[C-][O+]=CC1C>>C#CC1(C)[C]OC=C1,37.3 ± 0.3,-14.1 ± 0.3
C#CC1=[C-][O+]=CC1C>>C=C=C1[C]O[C@@H]2C[C@H]12,56.3 ± 0.4,-12.1 ± 0.4
C=C(CN)C/C(O)=N\C>>C=C(CN)CC(=O)NC,32.3 ± 0.6,-15.5 ± 0.6